Computed barriers for different R in [R]CC(Br)C(C)(C)C (loss of hydrogen bromide) (gas phase, electronic energies; products apart; closed-shell steps only; lowest routes found; machine-learned potential, ±0.6 kcal/mol)

R = trifluoromethyl: CC(C)(C)C(Br)CC(F)(F)F → Br.CC(C)(C)/C=C/C(F)(F)F

barrier, reaction energy (kcal/mol)
R = silyl, 46, 20
R = methoxycarbonyl, 49, 18
R = H, 51, 23
R = trifluoromethyl, 52, 20
R = cyano, 53, 17
R = fluoro, 56, 20